Isomers, calculated energies in kcal/mol (gas phase, electronic energies; best shapes found)

| isomer | energy |
|---|---|
| C[C@H]1C(=S)CC=C[C@@]1(C)N | 0 |
| C[C@H]1C(=S)CC[C@H]2N[C@]21C | 9 ± 1 |
| C=CCC(=S)C(C)C(C)=N | 17 ± 1 |
| C/C=C(\S)C/C=C\C(C)=N | 18 ± 1 |

| isomer | energy |
|---|---|
| C=C1CCC(CN)=N1 | 0 |
| NCC1=NC2(CC2)C1 | 35 ± 1 |
| C=C(CN)N=C1CC1 | 44 ± 1 |
| C/C(CN)=N\C1=CC1 | 54 ± 1 |
| C/C(CN)=N/C1=CC1 | 56 ± 1 |

| isomer | energy |
|---|---|
| CP1CCC[C@](C)(CO)[C@@H]1O | 0 |
| C=C[C@](C)(CO)[C@H](O)P(C)C | 19 ± 1 |
| C[C@H]1OC[C@]1(C)[C@H](O)P(C)C | 24 ± 1 |

| isomer | energy |
|---|---|
| CC(C)CC[SiH](P)C(=O)S | 0 |
| CC(C)[C@H]1C[Si@@H](P)[C@@]1(O)S | 13 ± 1 |
| CC(C)[C@@H](C)[C@](O)(S)[SiH]=P | 28 ± 1 |

| isomer | energy |
|---|---|
| C=C(O)C(=S)Cl | 0 |
| S/C(Cl)=C1/CO1 | 36 ± 1 |
| C=C([O-])C(=[SH+])Cl | 40 ± 2 |
| [O-]C(=C=[SH+])CCl | 43 ± 1 |

| isomer | energy |
|---|---|
| O=[N+]([O-])COP(=O)(O)O | 0 |
| O=NOCOP(=O)(O)O | 0 |
| O=P(O)(O)O/C=[N+](\[O-])O | 15 ± 1 |
| O=P(O)(O)O/C=[N+](/[O-])O | 20 ± 1 |